Easiest reactions found, calculated (gas phase, no zero-point energy; relative to separate molecules)

reaction, reaction energy, barrier (kJ/mol)
CCC1=C(C#N)C(C)C1 -> C=C(CC)/C(C#N)=C/C | -28 ± 3 | 146 ± 3
CCC1=C(C#N)C(C)C1 -> C=C(CC)/C(C#N)=C\C | -10 ± 3 | 172 ± 3
CCC1=C(C#N)C(C)C1 -> C=CCC(=C=C=N)CC | +157 ± 3 | 314 ± 3
O=C=C=C(C(F)=S)C1=CC1 -> C=CC1=C(C(F)=S)C1=C=O | -27 ± 3 | 111 ± 9
O=C=C=C(C(F)=S)C1=CC1 -> O=C=C1SC(F)C1=C1C=C1 | +7 ± 3 | 284 ± 3
C=CONF.O=CCC#CO -> CC(ONF)C(=C=O)CC=O | -244 ± 3 | 61 ± 3
C=CONF.O=CCC#CO -> O=C=C(CC=O)CCONF | -225 ± 3 | 97 ± 3
C=CONF.O=CCC#CO -> CC(OC#CCC=O)ONF | -108 ± 3 | 107 ± 3
C=CONF.O=CCC#CO -> CC(ONF)C(O)=C=CC=O | -163 ± 3 | 124 ± 3
C=CONF.O=CCC#CO -> O=CCC#COCCONF | -69 ± 3 | 212 ± 3